Calculated start, saddle point and product (gas phase, no zero-point energy; ±3 kJ/mol)

O=[N+]([O-])/C=C/C1CC1.[OH-] → [O-][N+]([O-])=C/C=C\CCO

Start (Å)
C 0.0 -0.8 -0.8
C -0.2 -1.8 -0.0
N -0.3 -3.2 -0.6
O -0.5 -4.1 0.2
O -0.1 -3.3 -1.8
C 0.1 0.6 -0.4
C 0.7 0.9 1.0
C -0.7 1.1 0.8
H 0.2 -1.0 -1.9
H -0.4 -1.8 1.0
H 0.3 1.4 -1.1
H 1.3 1.8 1.0
H 1.1 0.1 1.6
H -1.1 2.1 0.7
H -1.4 0.3 1.2
O 0.4 3.4 -0.4
H 0.6 4.4 -0.6

Saddle point (Å), 60 kJ/mol above the start
C -0.1 -0.7 -1.2
C -0.3 -1.6 -0.3
N -0.1 -3.0 -0.7
O -0.3 -3.9 0.2
O 0.3 -3.3 -1.8
C -0.3 0.7 -1.0
C 0.6 1.4 0.4
C -0.8 1.3 0.3
H 0.2 -1.0 -2.2
H -0.7 -1.5 0.7
H -0.2 1.4 -1.8
H 1.1 2.3 0.1
H 1.2 0.6 0.8
H -1.4 2.3 0.2
H -1.3 0.6 1.0
O 1.0 2.6 2.3
H 1.5 2.1 2.9

Product (Å), -170 kJ/mol from the start
C -0.2 -0.6 -1.3
C -0.1 -1.6 -0.3
N 0.1 -2.9 -0.6
O 0.1 -3.7 0.4
O 0.3 -3.3 -1.8
C -0.4 0.7 -1.1
C 0.7 1.6 0.9
C -0.6 1.3 0.2
H 0.0 -1.0 -2.3
H -0.2 -1.4 0.8
H -0.4 1.4 -2.0
H 1.3 2.4 0.4
H 1.3 0.7 0.9
H -1.2 2.3 0.1
H -1.2 0.7 0.8
O 0.5 2.1 2.2
H 0.1 1.5 2.7

Changing bonds at start, saddle and product (Å; atoms numbered as listed): C6–C7 1.53, 1.74, 2.50; C7–O16 2.91, 2.29, 1.43